Calculated barriers for different R in [R]C(C)(N)O ([1,3] hydrogen shift) (electronic energies, gas phase; closed-shell steps only; lowest routes found; ±0.5 kcal/mol)

R = dihydroxyboryl: CC(N)(O)B(O)O → [CH2-]C([NH3+])(O)B(O)O

barrier relative to R = H, reaction energy (kcal/mol)
R = 2-hydroxyethyl, -1.0, +67.3
R = dihydroxyboryl, -4.1, +62.4
R = trimethylsilyl, -3.1, +65.2
R = H, 0.0, +68.3
R = cyclopropyl, +0.3, +68.4
(R = H: 71.7 kcal/mol)